Isomers, calculated energies in kcal/mol (gas phase, electronic energies; best shapes found; from a machine-learned potential, ±0.6 kcal/mol)

C=C[C@@H](C)[C@@H](Cl)CC#N  0.0
C[C@@H]1[C@@H](C)[C@H](C#N)[C@@H]1Cl  1.2
C[C@@H]1[C@H]2CC(=N)[C@@H]1[C@@H]2Cl  9.5